Calculated reactions and barriers (gas phase, no zero-point energy; products apart)

C[C@@]1(N)CC=C[C@:2]1([CH3:1])[Cl:3]>>CC1(N)CC=C[C:2]1=[CH2:1].[ClH:3]
broken C1–H4, C2–Cl3; formed Cl3–H4
activation energy 36.0 ± 0.6 kcal/mol; ΔE 17.5 ± 0.6 kcal/mol

C[C@]1(Cl)[CH:1]=C[CH2:2][C@@:3]1(C)[NH2:4]>>CC(Cl)([CH2:1]C=[CH2:2])[C:3](C)=[NH:4]
broken C2–C3, N4–H5; formed C1–H5
activation energy 67.6 ± 0.7 kcal/mol; ΔE 13.2 ± 0.6 kcal/mol

C[C@:1]1(Cl)C=[CH:2]C[C@@:3]1(C)[NH2:4]>>C/[C:1](Cl)=C\[CH2:2]C[C:3](C)=[NH:4]
broken C1–C3, N4–H5; formed C2–H5
activation energy 71.2 ± 0.6 kcal/mol; ΔE 11.8 ± 0.6 kcal/mol

C[C@]1(Cl)C=CC[C@@:1]1([CH3:2])[NH2:3]>>CC1(Cl)C=CC[C:1]1=[CH2:2].[NH3:3]
broken C1–N3, C2–H4; formed N3–H4
activation energy 73.9 ± 0.6 kcal/mol; ΔE 17.8 ± 0.6 kcal/mol

C[C@@]1(Cl)[C@](C)([NH2:3])C[CH:2]=[CH:1]1>>C[C@@]1(Cl)[C@@]2(C)C[C@@H:2]([CH2:1]1)[NH:3]2
broken N3–H4; formed C1–H4, C2–N3
activation energy 76.8 ± 2.1 kcal/mol; ΔE 13.9 ± 0.6 kcal/mol

C[C@:1]1(Cl)C=CC[C@@:2]1(C)[NH2:3]>>C[CH:1](Cl)/C=C\C[C:2](C)=[NH:3]
broken C1–C2, N3–H4; formed C1–H4
activation energy 94.1 ± 0.6 kcal/mol; ΔE 12.7 ± 0.6 kcal/mol